Loss of nitrogen, calculated reaction energy (gas phase, electronic energies; products apart; machine-learned potential, ±0.03 eV)

reaction energy in eV
CC#CC(N=N)C(=O)S → CC=C=CC(=O)S.N#N: -2.60
CP(Cl)[C@@H]1CN=N[C@H]1CCl → CP(Cl)C/C=C/CCl.N#N: -1.48
CC#CC(N=N)C(=O)S → CC#C/C=C(\O)S.N#N: -2.06
C=C(NC(C)C)/C(=C/S)N=N → CC(=C=CS)NC(C)C.N#N: -1.67